Calculated reactions (gas phase, no zero-point energy; closed-shell steps only)

reactant: B1OCC(=[O:4])[N:3]1[O:2][CH3:1]
product: B1OCC([OH:4])=[N:3]1.[CH2:1]=[O:2]
bonds: broken C1–H5, O2–N3; formed O4–H5
barrier: 2.67 ± 0.02 eV

reactant: CO[N:1]1C(=[O:3])CO[BH:2]1
product: CO/[N:1]=C1/CO[BH:2][O:3]1
bonds: broken N1–B2; formed B2–O3
barrier: 3.36 ± 0.02 eV

reactant: CO[N:1]1BO[CH2:2][C:3]1=O
product: CO[NH:1]BO[CH:2]=[C:3]=O
bonds: broken N1–C3, C2–H4; formed N1–H4
barrier: 3.84 ± 0.02 eV

reactant: CC#CC(=[O:1])[CH2:2][CH2:3][NH2:4]
product: CC#CC([OH:1])=[CH2:2].[CH2:3]=[NH:4]
bonds: broken C2–C3, N4–H5; formed O1–H5
barrier: 1.97 ± 0.02 eV

reactant: CC#CC(=[O:1])[CH2:2]C[NH2:3]
product: CC#C/C([OH:1])=[CH:2]/C[NH2:3]
bonds: broken C2–H4, N3–H5; formed O1–H5, N3–H4
barrier: 2.14 ± 0.02 eV

reactant: C[C:1]#C[C:2](=O)[CH2:3][CH2:4]N
product: C[CH:1]=C=[C:2]=O.N[CH:4]=[CH2:3]
bonds: broken C2–C3, C4–H5; formed C1–H5
barrier: 2.20 ± 0.02 eV

reactant: NCCC(C#C[CH3:1])=[O:2]
product: NCCC(=C=C=[CH2:1])[OH:2]
bonds: broken C1–H3; formed O2–H3
barrier: 2.76 ± 0.02 eV

reactant: C[C:1]#[C:2]C(=O)CC[NH2:3]
product: C[C:1]1=[CH:2]C(=O)CC[NH:3]1
bonds: broken N3–H4; formed C1–N3, C2–H4
barrier: 3.70 ± 0.09 eV

reactant: N[C@@H]1CS[C@:1]([SH:2])([S:3]C(F)=[O:4])C1
product: FC(=[S:3])[OH:4].NC1CS[C:1](=[S:2])C1
bonds: broken C1–S3, S2–H5; formed O4–H5
barrier: 1.23 ± 0.04 eV

reactant: N[C@@H]1CS[C@:1]([SH:2])([S:3]C(=O)F)C1
product: NC1CS[C:1](=[S:2])C1.O=C(F)[SH:3]
bonds: broken C1–S3, S2–H4; formed S3–H4
barrier: 1.70 ± 0.03 eV

reactant: N[C@@H]1C[S:1][C@@:2](SC(=O)F)([SH:3])C1
product: NC(C[SH:1])C[C:2](SC(=O)F)=[S:3]
bonds: broken S1–C2, S3–H4; formed S1–H4
barrier: 1.71 ± 0.04 eV

reactant: N[C@@H]1CS[C@:1]([SH:2])([S:3][C:4](=O)[F:5])C1
product: NC1CS[C:1](=[S:2])C1.O=[C:4]=[S:3].[FH:5]
bonds: broken C1–S3, S2–H6, C4–F5; formed F5–H6
barrier: 1.80 ± 0.04 eV

reactant: N[C@H:1]1C[C@@](S)(SC(=O)F)[S:3][CH2:2]1
product: N[C:1](CC(S)(SC(=O)F)[SH:3])=[CH2:2]
bonds: broken C1–H4, C2–S3; formed S3–H4
barrier: 3.41 ± 0.09 eV

reactant: CCO[Si](C)([CH3:1])[NH2:2]
product: CCO[Si](C)([CH2-:1])[NH3+:2]
bonds: broken C1–H3; formed N2–H3
barrier: 3.02 ± 0.02 eV

reactant: C[Si](C)(N)[O:3][CH2:2][CH3:1]
product: C[Si](C)(N)[OH:3].[CH2:1]=[CH2:2]
bonds: broken C1–H4, C2–O3; formed O3–H4
barrier: 3.04 ± 0.02 eV

reactant: C[CH2:1][O:2][Si:3](C)(C)N
product: C[CH:1]=[O:2].C[SiH:3](C)N
bonds: broken C1–H4, O2–Si3; formed Si3–H4
barrier: 3.18 ± 0.02 eV

reactant: CCO[Si:1](C)([CH3:2])[NH2:3]
product: CCO[Si:1](C)=[NH:3].[CH4:2]
bonds: broken Si1–C2, N3–H4; formed C2–H4
barrier: 3.35 ± 0.02 eV

reactant: CCO[Si:1](N)([CH3:2])[CH3:3]
product: CCO[Si:1](N)=[CH2:2].[CH4:3]
bonds: broken Si1–C3, C2–H4; formed C3–H4
barrier: 3.86 ± 0.02 eV